Calculated reactions, lowest barriers found (electronic energies, gas phase; products apart; ±0.7 kcal/mol)

product, barrier, reaction energy (kcal/mol)

Reactions of C/C=C1\OCCC1(P)O[SiH3]
C/C=C1\OCCC1=P.O[SiH3]	51.4	+9.5